Calculated reactions, lowest barriers found (electronic energies, gas phase; products apart; machine-learned potential)

product, reaction energy, barrier (kcal/mol)

Reactions of C#CCOC(=O)OCOC(C)=O
C=C=COC(=O)OCOC(C)=O	+0.2 ± 0.5	47.0 ± 0.5
C=C=COCOC(C)=O.O=C=O	-5.3 ± 0.5	57.9 ± 0.5
C#CCOC(=O)OCO.C=C=O	+34.7 ± 0.5	74.6 ± 0.5
C#CCOC(=O)OCOC(=C)O	+27.1 ± 0.5	75.2 ± 0.5
CC(=O)OCOC1=CC(=O)OC1	-30.3 ± 0.5	96.8 ± 0.5
CC(=O)OCOC1OC=C=CO1	+47.4 ± 0.5	100.5 ± 0.5
CC(=O)OCOC1(O)C=C=CO1	+52.9 ± 0.5	101.5 ± 0.6

Reactions of C#CCCOC(=O)OCC(N)=O
C#CCCOC(=O)OCC(=N)O	+12.1 ± 0.8	48.0 ± 0.8
C#CCCOC(=O)O/C=C(\N)O	+25.9 ± 0.8	65.4 ± 0.8
C#CC=C.NC(=O)COC(=O)O	+14.0 ± 0.8	68.3 ± 0.8
C=C=CCOC(=O)OCC(N)=O	+0.1 ± 0.8	80.6 ± 0.8
NC(=O)COC1OC=C=CCO1	+40.0 ± 0.8	89.8 ± 0.8
C#CCCOC(=O)OC.N=C=O	+16.3 ± 0.8	95.0 ± 0.9

Reactions of N#CCCOC(=O)OCCCl
C=CC#N.O=C(O)OCCCl	+14.3 ± 0.8	47.0 ± 0.8
C=CCl.N#CCCOC(=O)O	+15.5 ± 0.8	52.4 ± 0.8
C=COC(=O)OCCC#N.Cl	+17.9 ± 0.8	67.2 ± 0.8
CC(Cl)OC(=O)OCCC#N	-3.7 ± 0.8	76.5 ± 0.8

Reactions of Nc1ccc(COC(=O)OC[N+](=O)[O-])cc1
C=O.Nc1ccc(COC(=O)ON=O)cc1	+20.4 ± 1.1	53.7 ± 1.1
Nc1ccc(COC(=O)OCON=O)cc1	-1.9 ± 1.1	62.2 ± 1.1
Nc1ccc(COC(=O)O/C=[N+](\[O-])O)cc1	+18.9 ± 1.1	66.8 ± 1.1